Loss of hydrogen sulfide, calculated barrier and reaction energy (gas phase, electronic energies; products apart; closed-shell steps only; from a machine-learned potential, ±0.6 kcal/mol)

barrier, reaction energy in kcal/mol
CO[C@@](C)(O)[C@@H](S)CN>>COC(C)(O)/C=C\N.S  66.2  13.4
O=C1COC(S)C1>>O=C1C=COC1.S  56.4  12.1
CO[C@@](C)(O)[C@@H](S)CN>>COC(=O)C(C)CN.S  71.5  -7.4
COC(C)(S)C(C)(C)NC=O>>C=C(OC)C(C)(C)NC=O.S  65.8  17.6
CC[C@@]1(O)CC[C@]1(O)S>>CCC1(O)CCC1=O.S  50.2  11.7
C#C[C@@H](C)C[C@](C)(P)S>>C#CC(C)CC(C)=P.S  57.6  15.0